Computed reactions and their energies (gas phase, electronic energies; products apart; closed-shell steps only; ±0.017 eV)

# CCCCC(=C=O)C(C)C
- CCCCC1C(=O)C1(C)C: ΔE = +0.75 eV
- C=CC.CCCCC#CO: ΔE = +2.36 eV
- CCC[C@H]1C(=O)[C@H]1C(C)C: ΔE = +0.77 eV